Computed reactions, easiest found (gas phase, electronic energies; products apart; closed-shell steps only; machine-learned potential)

Start: CC(S)OCC#CF

| product | barrier (kcal/mol) | reaction energy (kcal/mol) |
|---|---|---|
| C=C=CF.CC(=O)S | 40 ± 1 | -18 ± 1 |
| CC=S.OCC#CF | 42 ± 1 | 18 ± 1 |
| CC1OCC2[C-](F)[S+]12 | 42 ± 2 | 4 ± 1 |
| C=COCC#CF.S | 64 ± 1 | 22 ± 1 |
| C.FC#CCOC=S | 90 ± 2 | 10 ± 1 |

* * *

Start: CCC(O)(C#CCl)CCl

| product | barrier (kcal/mol) | reaction energy (kcal/mol) |
|---|---|---|
| C=C.OC(=C=CCl)CCl | 58 ± 1 | 22 ± 1 |
| CCC1(O)CC1=C(Cl)Cl | 75 ± 2 | 1 ± 1 |
| C/C=C(/C#CCl)CCl.O | 78 ± 1 | 12 ± 1 |
| CCC1(CCl)O/C1=C/Cl | 80 ± 1 | -1 ± 1 |
| CC.O=C(C#CCl)CCl | 95 ± 1 | 17 ± 1 |
| CCC(=O)C#CCl.CCl | 106 ± 1 | 13 ± 1 |

* * *

Start: C#C/C(CC=N)=C(F)\C=C\C

| product | barrier (kcal/mol) | reaction energy (kcal/mol) |
|---|---|---|
| CC1C=C=C(CC=N)C(F)=C1 | 39 ± 1 | 14 ± 1 |

* * *

Start: CC1CC(SS)=NO1

| product | barrier (kcal/mol) | reaction energy (kcal/mol) |
|---|---|---|
| CC1CC(=S)N(S)O1 | 47 ± 1 | 14 ± 1 |
| C=CC/C(=N\O)SS | 67 ± 1 | 14 ± 1 |
| CC1C[C]N(SS)O1 | 74 ± 1 | 46 ± 1 |
| C=CCC(N=O)SS | 82 ± 1 | 30 ± 1 |
| CC(=O)CC(=N)SS | 93 ± 1 | -34 ± 1 |